Computed reactions and barriers (electronic energies, gas phase; reactants and products apart; closed-shell steps only; machine-learned potential, ±3 kJ/mol)

C[C@H](O)[C@:1](OO)([OH:2])[Cl:3]>>CC(O)[C:1](OO)=[O:2].[ClH:3]
broken C1-Cl3, O2-H4; formed Cl3-H4
barrier 106 kJ/mol, ΔE = -12 kJ/mol

C[C@H](O)[C@:1](O)([Cl:2])[O:3][OH:4]>>CC(O)[C:1](O)=[O:3].[Cl:2][OH:4]
broken C1-Cl2, O3-O4; formed Cl2-O4
barrier 161 kJ/mol, ΔE = -96 kJ/mol

C[C@H](O)[C@@:1](Cl)([OH:2])[O:3]O>>CC(O)[C:1](Cl)=[O:2].O[OH:3]
broken C1-O3, O2-H4; formed O3-H4
barrier 190 kJ/mol, ΔE = 39 kJ/mol


COC/[CH:1]=[CH:2]/O.C[NH2:3]>>COC[CH2:1][CH:2](O)[NH:3]C
broken N3-H4; formed C1-H4, C2-N3
barrier 209 kJ/mol, ΔE = -92 kJ/mol

COC/[CH:1]=[CH:2]/O.C[NH2:3]>>COC[CH:1]([CH2:2]O)[NH:3]C
broken N3-H4; formed C1-N3, C2-H4
barrier 239 kJ/mol, ΔE = -77 kJ/mol


N#CC(C#N)=[C:1]1[C@H:2]2[CH2:3][C@@H:4]12>>N#CC(C#N)=[C:1]=[CH:4][CH:2]=[CH2:3]
broken C1-C2, C3-C4
barrier 173 kJ/mol, ΔE = -52 kJ/mol

N#CC(C#[N:1])=C1[C@@H]2C[C@H:2]12>>N#CC(=C=[NH:1])C1=[C:2]2CC12
broken C2-H3; formed N1-H3
barrier 285 kJ/mol, ΔE = 202 kJ/mol


COC[CH:1]([CH3:2])[N:3](C)C#[N:4]>>COC[CH:1]=[CH2:2].C[N:3]=C=[NH:4]
broken C1-N3, C2-H5; formed N4-H5
barrier 252 kJ/mol, ΔE = 117 kJ/mol

CO[CH2:1][CH:2](C)[N:3](C)C#N>>CO/[CH:1]=[CH:2]\C.C[NH:3]C#N
broken C1-H4, C2-N3; formed N3-H4
barrier 317 kJ/mol, ΔE = 82 kJ/mol

COCC(N(C)C#[N:2])[CH3:1]>>COCC1N(C)[C][NH:2][CH2:1]1
broken C1-H3; formed C1-N2, N2-H3
barrier 318 kJ/mol, ΔE = 77 kJ/mol

CO[CH2:1][CH:2](C)[N:3](C)C#N>>CO[CH:1]([CH2:2]C)[N:3](C)C#N
broken C1-H4, C2-N3; formed C1-N3, C2-H4
barrier 375 kJ/mol, ΔE = -17 kJ/mol

CC(CO[CH3:1])[N:2](C)[C:3]#N>>CC(CO[CH2:1][C:3]#N)[NH:2]C
broken C1-H4, N2-C3; formed C1-C3, N2-H4
barrier 397 kJ/mol, ΔE = -6 kJ/mol